Computed reactions, easiest found (gas phase, no zero-point energy; reactants and products apart; from a machine-learned potential)

{
 "reactant": "CCNNCOC(=O)CS",
 "reactions_kcal_mol": [
  {
   "product": "C=NNCC.O=C(O)CS",
   "barrier": 26,
   "reaction_energy": 11,
   "error": 1
  },
  {
   "product": "CCNNCOC1(O)CS1",
   "barrier": 48,
   "reaction_energy": 24,
   "error": 1
  },
  {
   "product": "CCNNCO.O=C1CS1",
   "barrier": 56,
   "reaction_energy": 40,
   "error": 1
  },
  {
   "product": "CCNNCO/C(O)=C\\S",
   "barrier": 77,
   "reaction_energy": 26,
   "error": 1,
   "type": "[1,3] hydrogen shift"
  },
  {
   "product": "CC=N.NCOC(=O)CS",
   "barrier": 94,
   "reaction_energy": -7,
   "error": 1
  }
 ]
}


{
 "reactant": "CC(=S)C1CN1.S=C1CCSN1",
 "reactions_kcal_mol": [
  {
   "product": "C[C@H](SSC1=NSCC1)[C@@H]1CN1",
   "barrier": 22,
   "reaction_energy": -17,
   "error": 1,
   "type": "addition"
  },
  {
   "product": "C=C(SS[C@H]1CCSN1)[C@H]1CN1",
   "barrier": 33,
   "reaction_energy": -4,
   "error": 1,
   "type": "addition"
  }
 ]
}


{
 "reactant": "C#CC(N)(CC)SN=S",
 "reactions_kcal_mol": [
  {
   "product": "CCC(N)=C=CSN=S",
   "barrier": 20,
   "reaction_energy": -4,
   "error": 2,
   "type": "[3,3] sigmatropic shift"
  },
  {
   "product": "C#C/C(N)=C\\C.S=NS",
   "barrier": 33,
   "reaction_energy": 22,
   "error": 2
  }
 ]
}


{
 "reactant": "C=C(C)P(O)NC",
 "reactions_kcal_mol": [
  {
   "product": "C=N.CC(C)=PO",
   "barrier": 54,
   "reaction_energy": 31,
   "error": 1
  },
  {
   "product": "CNP1OC1(C)C",
   "barrier": 62,
   "reaction_energy": 11,
   "error": 1
  },
  {
   "product": "C/N=P/O.C=CC",
   "barrier": 78,
   "reaction_energy": 23,
   "error": 1,
   "type": "loss of propene"
  },
  {
   "product": "C/N=P\\O.C=CC",
   "barrier": 81,
   "reaction_energy": 23,
   "error": 2,
   "type": "loss of propene"
  }
 ]
}